Isomers by computed energy, kcal/mol (electronic energies, gas phase; best shapes found; ±0.6 kcal/mol)

CC1(O)N=CCO1 < C=CN(O)C(C)=O < C=C([O-])/[N+](O)=C\C
0, 30, 59

---

CC(=O)Br < C=C(O)Br < O[C]CBr
0, 21, 60

---

CC#C/C(=C/O)C(C)(N)O < CC#C[C@@H](C=O)[C@](C)(N)O < CC1=C=C(C(C)(N)O)CO1
0, 2, 27

---

CC1=NN[C@@H]2NCO[C@H]2[C@H]1Cl < C=C1NNC(NCO)=CC1Cl < C=N[C@H]1NNC(=C)[C@H](Cl)[C@@H]1O < C=C1NN[C@@H]2NCO[C@H]2[C@H]1Cl < C=C1NNC=C(OCN)C1Cl < C[C@]12NN1[C@@H]1NCO[C@H]1[C@H]2Cl
0, 10, 15, 16, 20, 33

---

C=C/C(O)=N\C=C\CCl < CC/C(O)=N\C#CCCl < C/C=C(/O)N=C=CCCl < C=CC1(O)N=C1CCCl
0, 14, 16, 25

---

CS/C(=C\Br)C(C)=O < CSC(C)=C=C(O)Br < CSC(C)(O)C#CBr
0, 23, 33

---

C[C@@H]1CCN[C@@H]1SS < CC1CC[NH+]([S-])C1S < C[C@@H]1[CH-]C[NH2+][C@@H]1SS
0, 27, 78

---

CCC1(C)NC(=O)NNO1 < CCC1(C)NC(O)=NNO1 < CCC1(C)NC(=O)N[NH+]1[O-] < CCC(C)(N=C=O)ONN
0, 10, 14, 15

---

C=C1CC(C)=C(C#N)OC1=C < C=C=C1CC(C)(C(=O)C#N)C1 < C=C1CC(=C)C(=C=N)OC1=C
0, 26, 34

---

OCCc1ccc(Cl)s1 < O/C=C/C1=CCC(Cl)S1 < OC/C=C1/C=CC(Cl)S1 < Cl[C@@H]1C=C[C@@H]([C@H]2CO2)S1 < OCC=C=CC(Cl)C=S
0, 10, 13, 30, 51